Isomers, calculated energies in kcal/mol (gas phase, no zero-point energy; best shapes found)

isomer,energy
CC1=C(F)SCO1,0.0
CC1(C(F)=S)CO1,8.8 ± 0.5
C=C=C(F)SCO,24.7 ± 0.5
C=[O+]/C(C)=C(/F)[S-],37.3 ± 0.5
CC1O[CH-][S+]=C1F,41.6 ± 2.1